Isomers, calculated energies in kcal/mol (gas phase, electronic energies; best shapes found; ±0.6 kcal/mol)

C=C(O)CC(O)C=S  0.0
C=C(O)CCOC=S  0.6
C=C(O)C[C@H]1O[C@@H]1S  14.7

---

CC(P)/C(C=O)=N\N  0.0
CC(P)/C(=C\[O-])[NH+]=N  16.7
CC(P)C(=C=O)NN  22.1

---

C[SiH2]C1=CCSC1C  0.0
C=C1SCCC1[SiH2]C  1.5
C=CC([SiH2]C)C(C)=S  15.0
C=C/C([SiH2]C)=C(\C)S  18.8

---

CCCC(CC#N)SC  0.0
[C-]#[N+]CC(CCC)SC  22.4
CCCC(=C=NC)SC  30.2
CCCC(SC)C1=NC1  38.5

---

C=C=C1CC(Cl)=C=NC1=C  0.0
C=C1C=C1C(=C)N=C=CCl  14.2
C=C1CC12C(=C)N2C#CCl  47.3
C#CCC1=C(C)N1C#CCl  56.7

---

CCC(=O)C(F)CO  0.0
CC/C(O)=C(\F)CO  12.3
CC[C@H](O)[C@@]1(F)CO1  19.9